Lowest calculated barriers found (electronic energies, gas phase; reactants and products apart; closed-shell steps only)

{
 "reactant": "COC1=[O+]C[B-]1(O)Cl",
 "reactions_kcal_mol": [
  {
   "product": "COC(=O)[B-]1(Cl)C[OH+]1",
   "reaction_energy": 5,
   "barrier": 38,
   "error": 1,
   "type": "[1,4] shift of a group"
  },
  {
   "product": "CC(=O)OCB(O)Cl",
   "reaction_energy": -51,
   "barrier": 55,
   "error": 1
  },
  {
   "product": "C[OH+][B-]1(Cl)COC1=O",
   "reaction_energy": 11,
   "barrier": 69,
   "error": 1,
   "type": "[1,4] shift of a group"
  }
 ]
}
{
 "reactant": "NC=C=C(F)C#CO",
 "reactions_kcal_mol": [
  {
   "product": "F.N=CC#CC#CO",
   "reaction_energy": 4,
   "barrier": 31,
   "error": 1,
   "type": "loss of hydrogen fluoride"
  },
  {
   "product": "NCC1=C(F)C1=C=O",
   "reaction_energy": 12,
   "barrier": 48,
   "error": 1
  },
  {
   "product": "NC#CC(F)=C=CO",
   "reaction_energy": -6,
   "barrier": 48,
   "error": 1,
   "type": "[1,5] hydrogen shift"
  },
  {
   "product": "F.NC=C=C=C=C=O",
   "reaction_energy": -16,
   "barrier": 50,
   "error": 1,
   "type": "loss of hydrogen fluoride"
  },
  {
   "product": "NC=C=C(F)C=C=O",
   "reaction_energy": -32,
   "barrier": 59,
   "error": 1
  }
 ]
}
{
 "reactant": "C#CC1(C)NS1.CPN(O)C=O",
 "reactions_kcal_mol": [
  {
   "product": "C=C(P(C)N(O)C=O)C1(C)NS1",
   "reaction_energy": -42,
   "barrier": 36,
   "error": 1,
   "type": "addition"
  },
  {
   "product": "C#CC1(C)NS1.CPN(O)[C]O",
   "reaction_energy": 38,
   "barrier": 51,
   "error": 1
  }
 ]
}
{
 "reactant": "CCC(=C=NC(C)O)COC",
 "reactions_kcal_mol": [
  {
   "product": "CC=O.CCC(C#N)COC",
   "reaction_energy": -12,
   "barrier": 25,
   "error": 1,
   "type": "loss of acetaldehyde"
  },
  {
   "product": "C=C(/C=N/C(C)O)CC.C=O",
   "reaction_energy": -1,
   "barrier": 50,
   "error": 1,
   "type": "loss of formaldehyde"
  }
 ]
}
{
 "reactant": "C/N=C(\\C#CO)OC",
 "reactions_kcal_mol": [
  {
   "product": "C=NC(=C=CO)OC",
   "reaction_energy": 1,
   "barrier": 36,
   "error": 1,
   "type": "[1,5] hydrogen shift"
  },
  {
   "product": "CN=C=C=C=O.CO",
   "reaction_energy": -3,
   "barrier": 47,
   "error": 1,
   "type": "loss of methanol"
  },
  {
   "product": "C/N=C(\\C=C=O)OC",
   "reaction_energy": -35,
   "barrier": 62,
   "error": 1
  },
  {
   "product": "COC1=C=C(O)CN1",
   "reaction_energy": -2,
   "barrier": 86,
   "error": 1
  }
 ]
}
{
 "reactant": "C=C=C(C)CC.NCC=C1CC1",
 "reactions_kcal_mol": [
  {
   "product": "C=C1CC(=C)[C@](C)(CC)[C@H]1CN",
   "reaction_energy": -68,
   "barrier": 44,
   "error": 1
  }
 ]
}
{
 "reactant": "S=CC1ONCS1",
 "reactions_kcal_mol": [
  {
   "product": "S=CNO/C=C\\S",
   "reaction_energy": 5,
   "barrier": 41,
   "error": 1
  },
  {
   "product": "S[C@H]1[C@H]2ON1CS2",
   "reaction_energy": 11,
   "barrier": 53,
   "error": 1
  },
  {
   "product": "S/C=C1/ONCS1",
   "reaction_energy": -4,
   "barrier": 64,
   "error": 1,
   "type": "[1,3] hydrogen shift"
  }
 ]
}
{
 "reactant": "CN(N)[SiH2]C(O)C(N)=C=C=S",
 "reactions_kcal_mol": [
  {
   "product": "CN(N)[Si@H]1SC#C[C@@H](N)[C@@H]1O",
   "reaction_energy": 7,
   "barrier": 57,
   "error": 1
  },
  {
   "product": "CN[Si@H](N)[C@H](O)C(N)=C=C=S",
   "reaction_energy": -52,
   "barrier": 61,
   "error": 1
  },
  {
   "product": "CN(N)[Si@H]1SC#C[C@H](N)[C@H]1O",
   "reaction_energy": 7,
   "barrier": 62,
   "error": 1
  },
  {
   "product": "C=N[SiH2]C(O)C(N)=C=C=S.N",
   "reaction_energy": -4,
   "barrier": 83,
   "error": 1,
   "type": "loss of ammonia"
  },
  {
   "product": "CN(N)[SiH2]CO.N=C=C=C=S",
   "reaction_energy": 33,
   "barrier": 115,
   "error": 1
  },
  {
   "product": "CN(N)[SiH2]C=O.NC=C=C=S",
   "reaction_energy": 31,
   "barrier": 118,
   "error": 1
  }
 ]
}
{
 "reactant": "C=C1NC(=O)S1.CC([SiH3])(P)S",
 "reactions_kcal_mol": [
  {
   "product": "C=C(S)NC(=O)PC(C)([SiH3])S",
   "reaction_energy": -16,
   "barrier": 55,
   "error": 1
  },
  {
   "product": "C=C(NC=O)SPC(C)([SiH3])S",
   "reaction_energy": -26,
   "barrier": 58,
   "error": 2
  },
  {
   "product": "C=C(NPC(C)([SiH3])S)SC=O",
   "reaction_energy": -13,
   "barrier": 63,
   "error": 1
  }
 ]
}
{
 "reactant": "C#CC(N)=C=O.O=NC(S)CO",
 "reactions_kcal_mol": [
  {
   "product": "C=C(O/N=C(/S)CO)C(N)=C=O",
   "reaction_energy": -51,
   "barrier": 27,
   "error": 1,
   "type": "addition"
  }
 ]
}
{
 "reactant": "CCC(N)(S)/C=C(\\N)O",
 "reactions_kcal_mol": [
  {
   "product": "CC/C(N)=C\\C(=N)O.S",
   "reaction_energy": 4,
   "barrier": 18,
   "error": 1,
   "type": "loss of hydrogen sulfide"
  },
  {
   "product": "CCC(=N)/C=C(\\N)O.S",
   "reaction_energy": 4,
   "barrier": 31,
   "error": 1,
   "type": "loss of hydrogen sulfide"
  },
  {
   "product": "CCC([NH3+])([S-])CC(=N)O",
   "reaction_energy": 7,
   "barrier": 36,
   "error": 1
  },
  {
   "product": "CCC(N)(S)/C=C(\\[NH3+])[O-]",
   "reaction_energy": 15,
   "barrier": 40,
   "error": 1,
   "type": "[1,3] hydrogen shift"
  },
  {
   "product": "CCC(N)(S)CC(N)=O",
   "reaction_energy": -22,
   "barrier": 46,
   "error": 1,
   "type": "[1,3] hydrogen shift"
  }
 ]
}
{
 "reactant": "[BH3-]OC(=[NH2+])C#N",
 "reactions_kcal_mol": [
  {
   "product": "BOC(N)=C=N",
   "reaction_energy": 8,
   "barrier": 40,
   "error": 1,
   "type": "[1,5] hydrogen shift"
  }
 ]
}